Computed barriers for different R in [R]NC(C#N)C(=O)O ([1,3] hydrogen shift) (electronic energies, gas phase; closed-shell steps only; lowest routes found; from a machine-learned potential, ±3 kJ/mol)

R = isopropyl: CC(C)NC(C#N)C(=O)O → CC(C)NC(C#N)=C(O)O

| R | barrier relative to R = H (kJ/mol) | reaction energy (kJ/mol) |
|---|---|---|
| trimethylsilyl | -3 | +51 |
| isopropyl | -1 | +35 |
| H | 0 | +48 |
| fluoromethyl | -7 | +59 |
| trifluoromethoxy | +17 | +56 |
(R = H: 286 kJ/mol)